Loss of hydrogen bromide, calculated (gas phase, electronic energies; closed-shell steps only; machine-learned potential, ±0.02 eV)

(barrier; eV)
C/C(=C\C(C)C)C(O)Br>>Br.C/C(C=O)=C\C(C)C  1.20
CCC(O)(Br)CS>>Br.CCC(=O)CS  1.41
CCC(O)(Br)CS>>Br.C/C=C(\O)CS  1.43
CCCC(Br)(CC)P(O)OC>>Br.CC/C=C(\CC)P(O)OC  1.77
C/C=C(\C)C(=O)Br>>Br.C=CC(C)=C=O  2.02
C[C@]1(N)CC[C@@H](Br)C[Si@@H](Cl)C1>>Br.C[C@]1(N)CC=CC[Si@@H](Cl)C1  2.08
CC(C)(Br)C(S)Cl>>Br.CC(C)=C(S)Cl  2.23
CC(C)(Br)C(S)Cl>>Br.C=C(C)C(S)Cl  2.29
CCCC(Br)(CC)P(O)OC>>Br.C/C=C(\CCC)P(O)OC  2.31
CC(C)(Br)C(F)CS>>Br.CC(C)=C(F)CS  2.32
CC(C)(Br)C(N)O>>Br.CC(C)=C(N)O  2.39
CS(=O)CCBr>>Br.C=CS(C)=O  2.59